Computed reactions, easiest found (electronic energies, gas phase; closed-shell steps only; ±3 kJ/mol)

Reactions of Brc1ccc(-c2ccco2)o1

| product | barrier (kJ/mol) | reaction energy (kJ/mol) | kind |
|---|---|---|---|
| C#CCC(=O)c1ccc(Br)o1 | 417 | 130 |  |